Calculated barriers (electronic energies, gas phase; relative to separate molecules; closed-shell steps only)

C[C@@]1(Br)[C@H]([C@H:2]([CH3:1])[OH:3])NC[C@@H]1S → C[C@@]1(Br)[C@H]([CH:2]=[CH2:1])NC[C@@H]1S.[OH2:3] (loss of water): broken C1–H4, C2–O3; formed O3–H4; barrier 73 ± 1 kcal/mol

C[C@H](O)[C@@H]1N[CH2:1][C@H:2]([SH:3])[C@]1(C)Br → C[C@H](O)[C@@H]1N[CH:1]=[CH:2][C@]1(C)Br.[SH2:3] (loss of hydrogen sulfide): broken C1–H4, C2–S3; formed S3–H4; barrier 77 ± 2 kcal/mol

C[C@@]1(Br)[C@H]([C@H:2]([CH3:1])[OH:3])NC[C@@H]1S → C[C@@]1(Br)[C@H]([CH:2]=[O:3])NC[C@@H]1S.[CH4:1] (loss of methane): broken C1–C2, O3–H4; formed C1–H4; barrier 94 ± 2 kcal/mol

C[C@]1(Br)[C@@H](S)CN[C@H:3]1[C@H:1](C)[OH:2] → C[C@]1(Br)[C@@H](S)CN[CH2:3]1.C[CH:1]=[O:2] (loss of acetaldehyde): broken C1–C3, O2–H4; formed C3–H4; barrier 100 ± 1 kcal/mol

C[C@H](O)[C@H]1[C@@](C)(Br)[C@@H:3](S)[CH2:2][NH:1]1 → C[C@H](O)[C@@H]([C@@](C)(Br)[CH2:3]S)[N:1]=[CH2:2] (rearrangement): broken N1–H4, C2–C3; formed C3–H4; barrier 112 ± 1 kcal/mol

* * *

N#C[C@H]1C=C[C@@H:1](N)[O:2]1 → N#CC(/C=C\[CH:1]=[NH2+])[O-:2] (ring opening): broken C1–O2; barrier 46 ± 1 kcal/mol

N#C[C@@H]1C=C[C@H:1]([NH2:2])[O:3]1 → N#CC(/C=C\[CH:1]=[NH:2])[OH:3] (rearrangement): broken C1–O3, N2–H4; formed O3–H4; barrier 49 ± 1 kcal/mol

N#C[C@H]1O[C@@H]([NH2:3])[CH:2]=[CH:1]1 → N#C[C@H]1O[C@@H]2[C@H:2]([CH2:1]1)[NH:3]2 (rearrangement): broken N3–H4; formed C1–H4, C2–N3; barrier 80 ± 1 kcal/mol

N#C[C@H]1C=[CH:1][C@@H:2]([NH2:3])O1 → N#CC(C=[CH2:1])O[CH:2]=[NH:3] (rearrangement): broken C1–C2, N3–H4; formed C1–H4; barrier 89 ± 1 kcal/mol

* * *

CC(=C=N[SH:1])[CH:2](C)[Cl:3] → C/C(C#[N+][S-:1])=[CH:2]\C.[ClH:3] (loss of hydrogen chloride): broken S1–H4, C2–Cl3; formed Cl3–H4; barrier 23 ± 1 kcal/mol

CC(Cl)[C:1](C)=C=N[SH:2] → C[C@H](Cl)[C@H:1](C)C#[N+][S-:2] ([1,4] hydrogen shift): broken S2–H3; formed C1–H3; barrier 43 ± 1 kcal/mol

* * *

C=C[C@](Cl)(C=O)[C@:1](C)([OH:2])[NH:3]C → C=CC(Cl)(C=O)[C:1](C)=[O:2].C[NH2:3] (loss of methylamine): broken C1–N3, O2–H4; formed N3–H4; barrier 37 ± 1 kcal/mol

C=C[C@](Cl)(C=O)[C@:1](C)([OH:2])[NH:3]C → C=CC(Cl)(C=O)/[C:1](C)=[N:3]\C.[OH2:2] (loss of water): broken C1–O2, N3–H4; formed O2–H4; barrier 59 ± 1 kcal/mol

C[C@](O)([C@@](Cl)(C=O)[CH:2]=[CH2:1])[NH:3]C → C[C@]1(O)[C@@](Cl)(C=O)[C@H:2]([CH3:1])[N:3]1C (rearrangement): broken N3–H4; formed C1–H4, C2–N3; barrier 70 ± 1 kcal/mol

CN[C@@](C)(O)[C@@:3](Cl)(C=[O:4])[CH:2]=[CH2:1] → CNC(C)(O)/[C:3](Cl)=C/[OH:4].[CH:1]#[CH:2] (loss of acetylene): broken C1–H5, C2–C3; formed O4–H5; barrier 77 ± 1 kcal/mol

* * *

C=[C:1](CN)[B-:2]1(C)[O:3][OH+:4]1 → C=[C:1](CN)[O:3][B:2](C)[OH:4] (rearrangement): broken C1–B2, O3–O4; formed C1–O3; barrier 37 ± 2 kcal/mol

C[B-]1([C:2](C[NH2:3])=[CH2:1])O[OH+]1 → C[B-]1([C:2]2([CH3:1])C[NH:3]2)O[OH+]1 (rearrangement): broken N3–H4; formed C1–H4, C2–N3; barrier 87 ± 1 kcal/mol

* * *

CC(C)CC[CH:1](C#[N:3])[SiH3:2] → CC(C)CC[CH:1]=C=[N:3][SiH3:2] ([1,3] shift of a group): broken C1–Si2; formed Si2–N3; barrier 54 ± 1 kcal/mol

CC(C)[CH2:1][CH2:2][CH:3]([SiH3])C#[N:4] → CC(C)[CH:1]=[CH2:2].[SiH3][CH:3]=C=[NH:4] (fragmentation): broken C1–H5, C2–C3; formed N4–H5; barrier 66 ± 1 kcal/mol

CC(C)CC[CH:1]([SiH3])C#[N:2] → CC(C)CC[C:1]([SiH3])=C=[NH:2] (rearrangement): broken C1–H3; formed N2–H3; barrier 87 ± 1 kcal/mol

CC(C)C[CH2:1][CH:2]([SiH3])[C:3]#[N:4] → CC(C)C/[CH:1]=[CH:2]/[SiH3].[C-:3]#[NH+:4] (fragmentation): broken C1–H5, C2–C3; formed N4–H5; barrier 94 ± 1 kcal/mol

* * *

CC(C)N=[C:1]=C=[N:2][OH:3] → CC(C)/N=[C:1](/C#[N:2])[OH:3] ([1,3] shift of a group): broken N2–O3; formed C1–O3; barrier 23 ± 1 kcal/mol

C[CH:1]([CH3:2])[N:3]=C=[C:4]=NO → C[CH:1]=[CH2:2].O/N=[CH:4]/C#[N:3] (loss of propene): broken C1–N3, C2–H5; formed C4–H5; barrier 29 ± 1 kcal/mol

* * *

C1CC([OH:1])=[N:2]N1.ClC#CC1N[NH:3]1 → C1CC(=[O:1])[NH:2]N1.ClC#CC1N[NH:3]1 (exchange): broken O1–H4, N3–H5; formed N2–H5, H4–N3; barrier 11 ± 1 kcal/mol

Cl[C:3]#[C:4]C1NN1.O[C:1]1=N[NH:2]CC1 → O[C:1]1(/[C:3](Cl)=[CH:4]/C2NN2)CC[N:2]=N1 (addition): broken N2–H5; formed C1–C3, H5–C4; barrier 35 ± 1 kcal/mol

* * *

CCO[CH:1]([CH2:2][Br:3])[S:4]C → CCO[CH:1]([CH2:2][S:4]C)[Br:3] (rearrangement): broken C1–S4, C2–Br3; formed C1–Br3, C2–S4; barrier 38 ± 1 kcal/mol

CCO[CH:1](SC)[CH2:2][Br:3] → CCO[C:1](SC)=[CH2:2].[BrH:3] (loss of hydrogen bromide): broken C1–H4, C2–Br3; formed Br3–H4; barrier 62 ± 1 kcal/mol

CCO[CH:1]([CH2:2]Br)[S:3]C → CCO/[CH:1]=[CH:2]/Br.C[SH:3] (loss of methanethiol): broken C1–S3, C2–H4; formed S3–H4; barrier 65 ± 1 kcal/mol

CC[O:1][CH:2](SC)[CH2:3]Br → CC[OH:1].CS/[CH:2]=[CH:3]\Br (loss of ethanol): broken O1–C2, C3–H4; formed O1–H4; barrier 69 ± 1 kcal/mol

CSC(CBr)[O:3][CH2:2][CH3:1] → CSC(CBr)[OH:3].[CH2:1]=[CH2:2] (loss of ethylene): broken C1–H4, C2–O3; formed O3–H4; barrier 70 ± 1 kcal/mol

CC[O:1][CH:2](SC)[CH2:3]Br → CC[OH:1].CS/[CH:2]=[CH:3]/Br (loss of ethanol): broken O1–C2, C3–H4; formed O1–H4; barrier 74 ± 1 kcal/mol

* * *

C[C:1]1([OH:2])PCSC[NH:3]1 → C[C:1](PCSC[NH2:3])=[O:2] (rearrangement): broken C1–N3, O2–H4; formed N3–H4; barrier 40 ± 1 kcal/mol

C[C:1]1([OH:2])NCSC[PH:3]1 → C[C:1](NCSC[PH2:3])=[O:2] (rearrangement): broken C1–P3, O2–H4; formed P3–H4; barrier 47 ± 1 kcal/mol

CC1(O)PC[S:3][CH2:2][NH:1]1 → CC(O)(PC[SH:3])[N:1]=[CH2:2] (rearrangement): broken N1–H4, C2–S3; formed S3–H4; barrier 50 ± 1 kcal/mol

C[C:1]1([OH:2])NCSC[PH:3]1 → C[C:1]1=[P:3]CSCN1.[OH2:2] (loss of water): broken C1–O2, P3–H4; formed O2–H4; barrier 51 ± 1 kcal/mol

C[C:1]1([OH:2])PCSC[NH:3]1 → C[C:1]1=[N:3]CSCP1.[OH2:2] (loss of water): broken C1–O2, N3–H4; formed O2–H4; barrier 53 ± 1 kcal/mol

C[C:1]1(O)[NH:2]CSC[PH:3]1 → C/[C:1](O)=[N:2]/CSC[PH2:3] (rearrangement): broken C1–P3, N2–H4; formed P3–H4; barrier 55 ± 1 kcal/mol

* * *

N#CC1=C2[C:2]([BH2:1])([O:3]1)[S:4]2 → N#CC(C1=[C:2]2[BH2-:1][S+:4]12)=[O:3] ([2,4] sigmatropic shift): broken C2–O3; formed B1–S4; barrier 9 ± 1 kcal/mol

B[C:1]12OC(C#N)=[C:2]1S2 → [BH2-]=[C:1]1OC(C#N)=[C:2]=[S+]1 (ring opening): broken C1–C2; barrier 9 ± 1 kcal/mol

* * *

O=NC(C=[O:2])=[S:3].OCCC(F)[SH:1] → O=N/C(=C/[OH:2])[S:3][S:1]C(F)CCO (addition): broken S1–H4; formed S1–S3, H4–O2; barrier 5 ± 2 kcal/mol

O=CC(=S)[N:2]=O.OCCC(F)[SH:1] → O=CC(=S)[NH+:2]=O.OCCC(F)[S-:1] (hydrogen transfer between molecules): broken S1–H3; formed H3–N2; barrier 18 ± 2 kcal/mol

FC(S)CC[OH:1].O=C[C:2](N=O)=[S:3] → O=C[C@:2](N=O)([O:1]CC[C@@H](F)S)[SH:3] (addition): broken O1–H4; formed O1–C2, H4–S3; barrier 31 ± 2 kcal/mol

O=NC(C=[O:2])=[S:3].OC[CH2:1]C(F)S → O=N/C(=C/[OH:2])[S:3][C@@H:1](CO)[C@@H](F)S (addition): broken C1–H4; formed C1–S3, H4–O2; barrier 42 ± 2 kcal/mol